Computed reactions and their energies (gas phase, no zero-point energy; ±0.8 kcal/mol)

COC1=CC2=C(C)CC12CCl
- COC1=C(CCl)CC(C)=C=C1: reaction energy -21.8 kcal/mol
- C=C(C)C1=C(CCl)C(OC)=C1: reaction energy -10.8 kcal/mol
- CO[C@H]1C=C2C(C)=C[C@@]21CCl: reaction energy +7.3 kcal/mol
- C[C@H]1C[C@@]2(CCl)C1=C[C@@]21CO1: reaction energy -3.4 kcal/mol